Lowest calculated barriers found (electronic energies, gas phase; relative to separate molecules; products apart, ions in contact; machine-learned potential)

Reactant: CN1C=C(Cl)OCC1
Product: C/N=C/C(=O)Cl.C=C
Barrier: 199 ± 2 kJ/mol
Reaction energy: 51 ± 2 kJ/mol

Reactant: CN1C=C(Cl)OCC1
Product: C=COC(Cl)/C=N/C
Barrier: 339 ± 2 kJ/mol
Reaction energy: 47 ± 2 kJ/mol

Reactant: CN1C=C(Cl)OCC1
Product: CN1C[C@H]2O[C@@H](Cl)[C@H]21
Barrier: 349 ± 2 kJ/mol
Reaction energy: 117 ± 2 kJ/mol

---

Reactant: CC(C)(N)C(N)(C=O)CN
Product: C=N.CC(C)(N)/C([NH3+])=C\[O-]
Barrier: 228 ± 3 kJ/mol
Reaction energy: 249 ± 3 kJ/mol

Reactant: CC(C)(N)C(N)(C=O)CN
Product: CC(C)(N)C(=N)CN.[C-]#[O+].[H][H]
Barrier: 299 ± 3 kJ/mol
Reaction energy: 123 ± 3 kJ/mol

---

Reactant: CC1=NCP1Br.CCOOC#N
Product: CCOOC(=N)C1(C)N=CP1Br
Barrier: 114 ± 4 kJ/mol
Reaction energy: -111 ± 4 kJ/mol

Reactant: CC1=NCP1Br.CCOOC#N
Product: CCOO/C=N/C1(C)N=CP1Br
Barrier: 160 ± 4 kJ/mol
Reaction energy: -89 ± 4 kJ/mol

---

Reactant: C=C/C(C)=C(/O)C(C)F
Product: CC1=CC[C@]1(O)[C@@H](C)F
Barrier: 164 ± 3 kJ/mol
Reaction energy: 37 ± 3 kJ/mol

Reactant: C=C/C(C)=C(/O)C(C)F
Product: C/C=C(C)\C(O)=C(/C)F
Barrier: 169 ± 3 kJ/mol
Reaction energy: 4 ± 3 kJ/mol

Reactant: C=C/C(C)=C(/O)C(C)F
Product: C=C[C@H](C)C(=O)[C@@H](C)F
Barrier: 273 ± 3 kJ/mol
Reaction energy: -16 ± 3 kJ/mol

Reactant: C=C/C(C)=C(/O)C(C)F
Product: C/C=C(/C)[C@]1(O)C[C@H]1F
Barrier: 305 ± 9 kJ/mol
Reaction energy: 86 ± 3 kJ/mol

Reactant: C=C/C(C)=C(/O)C(C)F
Product: C/C=C(\C)C(=O)C(C)F
Barrier: 341 ± 3 kJ/mol
Reaction energy: -32 ± 3 kJ/mol

Reactant: C=C/C(C)=C(/O)C(C)F
Product: CC1=C(O)[C@H](F)C[C@@H]1C
Barrier: 388 ± 3 kJ/mol
Reaction energy: -66 ± 3 kJ/mol

Reactant: C=C/C(C)=C(/O)C(C)F
Product: C=CC(C)=C=O.CCF
Barrier: 413 ± 3 kJ/mol
Reaction energy: 86 ± 3 kJ/mol

---

Reactant: [NH3+]C/C(=N\O)C(F)(F)F
Product: C=[NH2+].N#CC(F)(F)F.O
Barrier: 201 ± 3 kJ/mol
Reaction energy: -83 ± 3 kJ/mol

Reactant: [NH3+]C/C(=N\O)C(F)(F)F
Product: [NH3+]C/C(=[NH+]\[O-])C(F)(F)F
Barrier: 235 ± 3 kJ/mol
Reaction energy: 25 ± 3 kJ/mol

Reactant: [NH3+]C/C(=N\O)C(F)(F)F
Product: F.[NH3+]CC(N=O)=C(F)F
Barrier: 394 ± 3 kJ/mol
Reaction energy: 136 ± 3 kJ/mol

---

Reactant: CC1(CC#N)CN=C1N
Product: C=N/C(N)=C(\C)CC#N
Barrier: 166 ± 3 kJ/mol
Reaction energy: 32 ± 3 kJ/mol

Reactant: CC1(CC#N)CN=C1N
Product: C=N/C(N)=C(/C)CC#N
Barrier: 166 ± 3 kJ/mol
Reaction energy: 24 ± 3 kJ/mol

Reactant: CC1(CC#N)CN=C1N
Product: CC12CN=C1NC(=N)C2
Barrier: 336 ± 3 kJ/mol
Reaction energy: 68 ± 3 kJ/mol

Reactant: CC1(CC#N)CN=C1N
Product: CC12CC(=N)N(C1)C2=N
Barrier: 354 ± 3 kJ/mol
Reaction energy: 100 ± 3 kJ/mol

Reactant: CC1(CC#N)CN=C1N
Product: CC(CC#N)CN=C=N
Barrier: 385 ± 3 kJ/mol
Reaction energy: -10 ± 3 kJ/mol